Computed activation energies (gas phase, no zero-point energy; relative to separate molecules; closed-shell steps only; machine-learned potential)

reactant: C/C(=C/OC(C)[SiH3])CN
product: CC(C=O)CN.CC=[SiH2]
barrier: 51.9 ± 0.6 kcal/mol


reactant: CNC(C)(Cl)NN(C)[SiH3]
product: CN/C(C)=N/N(C)[SiH3].Cl
barrier: 43.0 ± 0.6 kcal/mol

reactant: CNC(C)(Cl)NN(C)[SiH3]
product: C/C(Cl)=N\N(C)[SiH3].CN
barrier: 56.6 ± 0.7 kcal/mol

reactant: CNC(C)(Cl)NN(C)[SiH3]
product: CN[SiH2]NC(C)(Cl)NC
barrier: 57.8 ± 0.6 kcal/mol


reactant: C[C@H]1C[C@@H](C)[C@@]1(C=O)CN
product: CCCC(C)/C(C=O)=C/N
barrier: 59.9 ± 2.1 kcal/mol


reactant: CC1(B(N)O)CC1
product: C=CC(C)B(N)O
barrier: 65.5 ± 2.1 kcal/mol

reactant: CC1(B(N)O)CC1
product: C=C(CC)B(N)O
barrier: 74.2 ± 2.1 kcal/mol

reactant: CC1(B(N)O)CC1
product: CC1CC1.N=BO
barrier: 81.2 ± 0.5 kcal/mol


reactant: CC(=N)C1(C)NCOC1=O
product: C=C(N)C1(C)NCOC1=O
barrier: 70.8 ± 0.7 kcal/mol

reactant: CC(=N)C1(C)NCOC1=O
product: CC1=N[C@]2(O)OCN[C@]12C
barrier: 73.6 ± 0.7 kcal/mol

reactant: CC(=N)C1(C)NCOC1=O
product: C.CC1=NCOC1=O.[C-]#[NH+]
barrier: 95.1 ± 0.8 kcal/mol

reactant: CC(=N)C1(C)NCOC1=O
product: CC(=N)[C@]1(C)N2CO[C@@]21O
barrier: 103.9 ± 0.7 kcal/mol


reactant: C#CC(N)SN.C1CSCNO1
product: NSC(N)/C=C/N1CSCCO1
barrier: 83.0 ± 0.8 kcal/mol